Easiest reactions found, calculated (electronic energies, gas phase; products apart)

From CC/C(=C\CO)C(C)(C)F

| product | reaction energy (eV) | barrier (eV) | kind |
|---|---|---|---|
| C=C(C)/C(=C/CO)CC.F | +0.60 ± 0.03 | 2.38 ± 0.03 | loss of hydrogen fluoride |
| C=C/C(=C\C)C(C)(C)F.O | +0.43 ± 0.03 | 2.98 ± 0.03 | loss of water |
| CC[C@@H]([C@@H]1CO1)C(C)(C)F | +0.41 ± 0.03 | 3.19 ± 0.03 |  |
| C=C=C(CC)C(C)(C)F.O | +0.88 ± 0.03 | 3.40 ± 0.03 | loss of water |
| C.C=C(/C=C\O)C(C)(C)F | +0.49 ± 0.03 | 3.52 ± 0.09 | loss of methane |
| CC[C@@]1(CCO)C[C@@]1(C)F | +0.51 ± 0.03 | 3.53 ± 0.09 |  |

---

From C=CN(CC)C(C)=C=O

| product | reaction energy (eV) | barrier (eV) | kind |
|---|---|---|---|
| CC[N+]1=CCC([O-])=C1C | -0.62 ± 0.03 | 0.60 ± 0.03 | ring closure (ring of 5) |
| C/C=N/C(C)=C=O.C=C | +0.58 ± 0.03 | 2.41 ± 0.03 | loss of ethylene |
| C=C1C(=O)C(C)N1CC | -0.46 ± 0.03 | 2.63 ± 0.03 |  |
| C/C=N\CC.C=C=C=O | +1.35 ± 0.03 | 2.73 ± 0.03 |  |
| CC#COC/C=N\CC | +1.35 ± 0.03 | 2.76 ± 0.03 | [3,3] sigmatropic shift |

---

From O=NC1(C2=CCC2=O)CCC1

| product | reaction energy (eV) | barrier (eV) | kind |
|---|---|---|---|
| C=CC(=C=O)C1(N=O)CCC1 | -0.01 ± 0.03 | 1.32 ± 0.03 | ring opening |
| O=C1C=CC12N(O)C21CCC1 | +0.50 ± 0.03 | 2.38 ± 0.03 |  |
| O=NC1(C2=CC=C2O)CCC1 | +2.02 ± 0.03 | 4.12 ± 0.04 | [1,3] hydrogen shift |